Easiest reactions found, calculated (gas phase, no zero-point energy; reactants and products apart)

reactant: COC(=O)OC[Si](C)(C)C.O
product: COC(=O)O.C[Si](C)(C)CO
reaction energy: 0.20 ± 0.03 eV
barrier: 2.28 ± 0.03 eV

reactant: COC(=O)OC[Si](C)(C)C.O
product: CO.C[Si](C)(C)COC(=O)O
reaction energy: 0.17 ± 0.03 eV
barrier: 2.30 ± 0.03 eV

reactant: COC(=O)OC[Si](C)(C)C.O
product: C[Si](C)(C)COC(=O)OCO.[H][H]
reaction energy: 0.70 ± 0.03 eV
barrier: 5.05 ± 0.03 eV

reactant: COC(=O)OCCN.O
product: COC(O)(O)OCCN
reaction energy: 0.29 ± 0.03 eV
barrier: 1.98 ± 0.03 eV

reactant: COC(=O)OCCN.O
product: COC(=O)O.NCCO
reaction energy: 0.08 ± 0.03 eV
barrier: 2.30 ± 0.03 eV

reactant: COC(=O)OCCN.O
product: CO.NCCOC(=O)O
reaction energy: 0.18 ± 0.03 eV
barrier: 2.32 ± 0.03 eV

reactant: COC(=O)OC.O
product: COC(O)(O)OC
reaction energy: 0.29 ± 0.01 eV
barrier: 1.94 ± 0.01 eV

reactant: COC(=O)OC.O
product: CO.COC(=O)O
reaction energy: 0.17 ± 0.01 eV
barrier: 2.25 ± 0.01 eV

reactant: COC(=O)OCP(C)C.O
product: COC(O)(O)OCP(C)C
reaction energy: 0.28 ± 0.03 eV
barrier: 2.01 ± 0.03 eV

reactant: COC(=O)OCP(C)C.O
product: COC(=O)O.CP(C)CO
reaction energy: 0.17 ± 0.03 eV
barrier: 2.28 ± 0.03 eV

reactant: COC(=O)OCP(C)C.O
product: CO.CP(C)COC(=O)O
reaction energy: 0.24 ± 0.03 eV
barrier: 2.31 ± 0.03 eV

reactant: COC(=O)OCP(C)C.O
product: C.COC(=O)OCP(C)O
reaction energy: -0.42 ± 0.03 eV
barrier: 3.47 ± 0.03 eV